Easiest reactions found, calculated (gas phase, electronic energies; products apart; from a machine-learned potential)

C=CC(F)O/C=C/c1ccc(OC)cc1

| product | barrier (eV) | reaction energy (eV) |
|---|---|---|
| COc1ccc(C(C=O)C/C=C/F)cc1 | 1.45 ± 0.05 | -0.42 ± 0.05 |

* * *

CC(C)=C=N[C@]1(N)C[C@H]1C

| product | barrier (eV) | reaction energy (eV) |
|---|---|---|
| CC(C)C#N.CC1=C(N)C1 | 2.02 ± 0.03 | 0.70 ± 0.03 |

* * *

C=CC(O/C=C/CC)OC(F)(F)F

| product | barrier (eV) | reaction energy (eV) |
|---|---|---|
| CCC(C=O)C/C=C/OC(F)(F)F | 1.59 ± 0.04 | -0.60 ± 0.04 |

* * *

CC=C=C(Br)CBr

| product | barrier (eV) | reaction energy (eV) |
|---|---|---|
| C=C(Br)/C(Br)=C/C | 1.95 ± 0.09 | -0.51 ± 0.02 |
| Br.C=C(Br)C#CC | 1.96 ± 0.02 | 0.75 ± 0.02 |
| Br.C=CC#CCBr | 2.10 ± 0.02 | 0.85 ± 0.02 |
| CC(Br)C#CCBr | 2.19 ± 0.09 | 0.04 ± 0.02 |
| Br.CC=C=C=CBr | 2.53 ± 0.09 | 1.19 ± 0.02 |
| CC1C(Br)=C1CBr | 2.67 ± 0.09 | 0.83 ± 0.02 |